Calculated barriers for different R in [R]CC(=O)C(=O)CN ([1,3] hydrogen shift) (gas phase, no zero-point energy; closed-shell steps only; lowest routes found; ±0.6 kcal/mol)

R = mercapto: NCC(=O)C(=O)CS → N/C=C(/O)C(=O)CS

R,barrier / kcal/mol,reaction energy / kcal/mol
cyano,73.8,-4.5
methoxymethyl,73.9,+1.5
mercapto,74.2,-0.9
acetyl,75.5,-4.2
aminomethyl,75.9,-0.3